Computed reactions, easiest found (gas phase, electronic energies; relative to the pair in contact; products in contact; closed-shell steps only; from a machine-learned potential, ±0.5 kcal/mol)

From COC(=O)[SiH2]O.[Cl-]

| product | barrier (kcal/mol) | reaction energy (kcal/mol) |
|---|---|---|
| CO[SiH2]C(=O)[O-].Cl | 70.3 | 21.6 |